Computed activation energies (gas phase, no zero-point energy; machine-learned potential, ±0.6 kcal/mol)

**C[C@@]1(N)[C@@H](Cl)N1CN**
1. CC1(N)C=N1.NCCl; activation energy 52 kcal/mol
2. C=N[C@](C)(N)[C@H](N)Cl; activation energy 59 kcal/mol